Computed reactions and their energies (gas phase, no zero-point energy; products apart; closed-shell steps only; from a machine-learned potential, ±0.8 kcal/mol)

C[C:1]1=N[CH:2](C)[NH:3][CH2:4]1 → C[CH:1](/N=[CH:2]\C)[CH:4]=[NH:3] (rearrangement): broken C2-N3, C4-H5; formed C1-H5; reaction energy 18 kcal/mol

CC1NCC([CH3:1])=[N:2]1 → CC1NCC(=[CH2:1])[NH:2]1 ([1,3] hydrogen shift): broken C1-H3; formed N2-H3; reaction energy 9 kcal/mol

CC1=N[CH:1]([CH3:2])N[CH2:3]1 → Cc1n[cH:1][nH][cH:3]1.[CH4:2] (loss of methane): broken C1-C2, C3-H4; formed C2-H4; reaction energy -4 kcal/mol

* * *

C#C[C@@](N)(C[C@H:1](C)[O:2][F:3])NC → C#CC(N)(C[C:1](C)=[O:2])NC.[FH:3] (loss of hydrogen fluoride): broken C1-H4, O2-F3; formed F3-H4; reaction energy -75 kcal/mol

C#C[C@](N)(NC)[CH2:1][C@H:2](C)[O:3][F:4] → C#C[C@](N)(NC)[CH2:1][O:3][C@H:2](C)[F:4] (rearrangement): broken C1-C2, O3-F4; formed C1-O3, C2-F4; reaction energy -71 kcal/mol

C#C[C@:1](C[C@H](C)OF)([NH2:2])[NH:3]C → C#C[C:1](CC(C)OF)=[NH:2].C[NH2:3] (loss of methylamine): broken C1-N3, N2-H4; formed N3-H4; reaction energy 15 kcal/mol

C[C@@H](C[C@](N)([C:2]#[CH:1])[NH:3]C)OF → C[C@@H](C[C@]1(N)[C:2](=[CH2:1])[N:3]1C)OF (rearrangement): broken N3-H4; formed C1-H4, C2-N3; reaction energy 3 kcal/mol